Isomers by computed energy, kcal/mol (electronic energies, gas phase; best shapes found; machine-learned potential, ±0.8 kcal/mol)

O=C=NC#CC#C/C(Cl)=C\S < O=C=NC1=C=C=CC(Cl)=CS1 < O=C=NC#CC=C=C(Cl)C=S < O=C=NC#CC(Cl)=C=C=CS < [O-]c1nc#cc2[sH+]cc(Cl)c12
0.0, 4.4, 5.3, 13.8, 33.1